Lowest calculated barriers found (electronic energies, gas phase; relative to separate molecules; products apart, ions in contact; closed-shell steps only)

# C/N=C1/CC1S.Cc1ncoc1C
* C=C1N=CO[C@@]1(C)[C@@]1(NC)C[C@@H]1S, activation energy 158 ± 4 kJ/mol; ΔE = -69 ± 4 kJ/mol
* C/N=C1/C[C@@H]1S[C@@]1(C)N=CO[C@@H]1C, activation energy 214 ± 9 kJ/mol; ΔE = -34 ± 4 kJ/mol
* C[C@@H]1N=CO[C@@]1(C)N(C)C1=C[C@@H]1S, activation energy 250 ± 4 kJ/mol; ΔE = +19 ± 4 kJ/mol


# CCN1OC=CCC1(Cl)Br
* C=CC=O.CC/N=C(\Cl)Br, activation energy 126 ± 9 kJ/mol; ΔE = -39 ± 3 kJ/mol
* C/C=N/C(Cl)(Br)CCC=O, activation energy 126 ± 9 kJ/mol; ΔE = -146 ± 3 kJ/mol
* CC/N=C(\Cl)CC(Br)C=O, activation energy 151 ± 3 kJ/mol; ΔE = -168 ± 3 kJ/mol
* CC[NH+]1OC=CC=C1Br.[Cl-], activation energy 309 ± 3 kJ/mol; ΔE = +203 ± 3 kJ/mol


# C=C=C=C(F)COCC
* C=C=CC(=C)F.CC=O, activation energy 202 ± 3 kJ/mol; ΔE = -38 ± 3 kJ/mol
* CC#C/C(F)=C/OCC, activation energy 248 ± 3 kJ/mol; ΔE = -54 ± 3 kJ/mol
* C#CC#CCOCC.F, activation energy 313 ± 3 kJ/mol; ΔE = +62 ± 3 kJ/mol
* C=C1OCC(F)=C1CC, activation energy 343 ± 3 kJ/mol; ΔE = -203 ± 3 kJ/mol
* C=C=CC1(F)CCOC1, activation energy 374 ± 3 kJ/mol; ΔE = -116 ± 3 kJ/mol


# CC=C=C=C([SiH3])O/N=C(\C)O
* CC=C=C=C([SiH3])ONC(C)=O, activation energy 172 ± 3 kJ/mol; ΔE = -10 ± 3 kJ/mol
* C/C(O)=[NH+]\[O-].CC#CC#C[SiH3], activation energy 252 ± 4 kJ/mol; ΔE = +122 ± 3 kJ/mol


# CC(C)C#CCCl
* C=C=C(Cl)C(C)C, activation energy 229 ± 2 kJ/mol; ΔE = -3 ± 2 kJ/mol
* C=C=C=C(C)C.Cl, activation energy 240 ± 2 kJ/mol; ΔE = +89 ± 2 kJ/mol


# C=C=NO/C(C=S)=C/F
* N#CCO/C(C=S)=C/F, activation energy 35 ± 3 kJ/mol; ΔE = -234 ± 3 kJ/mol
* C=C1[N-]O/C(=C/F)C=[S+]1, activation energy 86 ± 3 kJ/mol; ΔE = +40 ± 9 kJ/mol


# CC(F)BOC=S
* CC(F)[BH-]1OC=[S+]1, activation energy 12 ± 2 kJ/mol; ΔE = -10 ± 2 kJ/mol
* CCB(F)OC=S, activation energy 94 ± 2 kJ/mol; ΔE = -233 ± 2 kJ/mol
* F[C@@H]1BO[C@@H](S)C1, activation energy 291 ± 2 kJ/mol; ΔE = -46 ± 2 kJ/mol


# CCC1(C)CN=CC=C1C
* CC[C@@]1(C)C=NC=C[C@H]1C, activation energy 180 ± 3 kJ/mol; ΔE = +14 ± 3 kJ/mol
* CC[C@@]1(C)C=NC=C[C@@H]1C, activation energy 183 ± 3 kJ/mol; ΔE = +14 ± 3 kJ/mol
* C=C.CC1=C(C)CN=CC1, activation energy 247 ± 3 kJ/mol; ΔE = +114 ± 3 kJ/mol
* CCN1C=CC(C)=C(C)C1, activation energy 269 ± 3 kJ/mol; ΔE = +24 ± 3 kJ/mol
* C[C@@H]1[C@]2(C)C=CNC[C@]12C, activation energy 283 ± 3 kJ/mol; ΔE = +48 ± 3 kJ/mol
* CC[C@@]1(C)C=N[C@@H]2C[C@@]21C, activation energy 284 ± 3 kJ/mol; ΔE = +45 ± 3 kJ/mol
* CC[C@@]1(C)CN=C[C@@H]2C[C@@H]21, activation energy 310 ± 9 kJ/mol; ΔE = +42 ± 3 kJ/mol


# C=C1C=C[C@@H](C)[C@]1(N)O
* C=C1C=CC(C)C1=O.N, activation energy 175 ± 3 kJ/mol; ΔE = +18 ± 3 kJ/mol
* C=C1C=CC(C)C1=N.O, activation energy 221 ± 3 kJ/mol; ΔE = +37 ± 3 kJ/mol
* CC1=C[C@H]2C[C@H]2[C@]1(N)O, activation energy 304 ± 9 kJ/mol; ΔE = +28 ± 3 kJ/mol
* CC1=CC=C(C)C1(N)O, activation energy 308 ± 3 kJ/mol; ΔE = -3 ± 3 kJ/mol


# COCCOC(C)C=O
* COC[C@@H]1O[C@H](C)[C@@H]1O, activation energy 297 ± 9 kJ/mol; ΔE = +13 ± 2 kJ/mol
* C=COC.CC(O)C=O, activation energy 308 ± 2 kJ/mol; ΔE = +34 ± 2 kJ/mol
* CO[C@@H]1CO[C@H](C)CO1, activation energy 334 ± 2 kJ/mol; ΔE = -47 ± 2 kJ/mol
* CO[C@@H]1CO[C@H](C)[C@@H]1O, activation energy 337 ± 2 kJ/mol; ΔE = -48 ± 2 kJ/mol
* C=COCCOC.C=O, activation energy 356 ± 2 kJ/mol; ΔE = +126 ± 2 kJ/mol
* CCOCC(C=O)OC, activation energy 397 ± 2 kJ/mol; ΔE = +4 ± 2 kJ/mol


# BC1(O)C=C1.BC1CCSN1
* B[C@@H]1[C@H]([C@H]2CCSN2)[C@@]1(B)O, activation energy 10 ± 3 kJ/mol; ΔE = -204 ± 3 kJ/mol


# OCOC1NO1
* [O-]/[NH+]=C/OCO, activation energy 178 ± 2 kJ/mol; ΔE = +30 ± 2 kJ/mol
* NC(=O)OCO, activation energy 187 ± 9 kJ/mol; ΔE = -331 ± 2 kJ/mol
* C=O.NOC=O, activation energy 228 ± 2 kJ/mol; ΔE = -15 ± 2 kJ/mol
* C=O.OC1NO1, activation energy 236 ± 2 kJ/mol; ΔE = +68 ± 2 kJ/mol
* O=CNOCO, activation energy 249 ± 2 kJ/mol; ΔE = -82 ± 2 kJ/mol